Computed reactions, easiest found (gas phase, electronic energies; products apart; from a machine-learned potential, ±0.5 kcal/mol)

C/C(CS)=C(/N)Br

| product | reaction energy (kcal/mol) | barrier (kcal/mol) | kind |
|---|---|---|---|
| C=C(C)C(=N)Br.S | +11.8 | 33.0 | loss of hydrogen sulfide |
| Br.CC(=C=N)CS | +25.2 | 36.9 | loss of hydrogen bromide |
| CC(CS)C(=N)Br | -7.0 | 41.1 |  |
| C[C@]1([C@@H](N)Br)CS1 | -4.8 | 60.8 |  |